Isomers by computed energy, kcal/mol (gas phase, electronic energies; best shapes found; from a machine-learned potential, ±0.7 kcal/mol)

| isomer | energy |
|---|---|
| CC1=C(C(C)ON)CS1 | 0.0 |
| C=C[C@]1([C@H](C)ON)CS1 | 2.8 |
| C=C=C(CS)C(C)ON | 17.9 |

| isomer | energy |
|---|---|
| C=CCC(N)N(C)/C(C)=N/N | 0.0 |
| C=CCC(=N)C(C)(NC)NN | 5.3 |
| C=CC[C@]1(N)N(C)[C@]1(C)NN | 19.1 |